[1,3] shift of a group: 6 computed examples (gas phase, electronic energies; closed-shell steps only; machine-learned potential)

(barrier, reaction energy; kcal/mol)
CSC/C(C)=C(\C)O>>C=C(C)C(C)(O)SC  46.0 ± 0.6  +1.2 ± 0.6
C=COCC(=N)C=O>>N=C(C=O)CCC=O  76.0 ± 0.6  -20.2 ± 0.6
O=C1CCC[C@H]2C[C@@H]12>>C1=C2CCCC1CO2  77.3 ± 2.1  +42.3 ± 0.3
CC(C)=NC1CO1>>CC1(C)N=CCO1  36.1 ± 0.5  -26.9 ± 0.5
O=C=C(CO)OC(F)=S>>C=C(OC(F)=S)C(=O)O  45.5 ± 0.7  -32.0 ± 0.6
C=NOC(C)=C=C(C)N>>C=N/C(C(C)=O)=C(/C)N  30.0 ± 2.1  -62.6 ± 0.7